Calculated reaction path (gas phase, no zero-point energy; ±0.6 kcal/mol)

C#CCSCS(C)=O → C=C=C.CS(=O)C=S

16
reactant, positions in Å
C 2.1 0.3 0.7
S 1.1 -0.9 1.6
C -0.5 -0.7 0.7
C 1.6 1.7 0.9
C 1.1 2.8 0.9
S -0.4 -1.6 -0.9
C -2.0 -1.0 -1.5
O 0.6 -1.0 -1.7
H 3.1 0.2 1.2
H 2.2 0.0 -0.3
H -1.3 -1.1 1.3
H -0.7 0.3 0.5
H 0.7 3.8 1.0
H -2.8 -1.4 -0.8
H -2.2 -1.4 -2.5
H -2.0 0.1 -1.5

16
transition state, 43.1 kcal/mol above the reactant
C 2.4 0.3 0.9
S 1.1 -1.3 1.4
C -0.4 -0.9 0.8
C 1.6 1.3 0.7
C 0.4 1.7 0.5
S -0.6 -1.5 -0.9
C -2.0 -0.4 -1.3
O 0.5 -1.0 -1.7
H 3.0 0.2 1.8
H 2.9 -0.1 -0.0
H -1.3 -0.9 1.4
H -0.2 0.7 0.6
H -0.1 2.6 0.2
H -2.9 -0.7 -0.7
H -2.3 -0.6 -2.3
H -1.7 0.6 -1.2

16
product, 20.2 kcal/mol relative to the reactant
C 2.0 1.1 0.2
S 0.5 -2.0 1.7
C -0.7 -2.0 0.6
C 1.0 1.6 0.8
C -0.0 2.1 1.4
S -0.3 -2.0 -1.2
C -1.2 -0.5 -1.5
O 1.1 -1.8 -1.4
H 3.0 1.6 0.2
H 2.0 0.1 -0.3
H -1.7 -2.1 0.8
H -0.3 1.9 2.4
H -0.7 2.8 0.8
H -2.3 -0.6 -1.2
H -1.1 -0.3 -2.5
H -0.8 0.3 -0.9

Changing bonds at start, saddle and product (Å; atoms numbered as listed): C1–S2 1.82, 2.15, 3.80; C3–H12 1.09, 1.61, 4.35; C5–H12 3.03, 1.20, 1.08